Calculated reactions (electronic energies, gas phase; relative to separate molecules; closed-shell steps only; from a machine-learned potential)

BrCC1CCC1.[SiH4]
- CC1CCC1.[SiH3]Br: barrier 65.0 ± 0.6 kcal/mol
- [SiH3]CCCCCBr: barrier 66.2 ± 2.1 kcal/mol
- CC(CBr)CC[SiH3]: barrier 71.5 ± 2.1 kcal/mol
- [H][H].[SiH3]C1(CBr)CCC1: barrier 77.1 ± 0.5 kcal/mol
- [H][H].[SiH3][C@H]1CC[C@@H]1CBr: barrier 77.8 ± 0.5 kcal/mol
- [H][H].[SiH3]C(Br)C1CCC1: barrier 77.8 ± 0.5 kcal/mol